Loss of carbon dioxide, calculated reaction energy (gas phase, no zero-point energy; products apart; closed-shell steps only; ±2 kJ/mol)

(reaction energy; kJ/mol)
O=C(O)/C=C/C[SiH3] | C=CC[SiH3].O=C=O | -5
C=CC(C(=O)O)S(C)=O | C=C[CH-][S+](C)O.O=C=O | 75
C=CC(C(=O)O)S(C)=O | C/C=C/S(C)=O.O=C=O | -29
O=C(O)CCC1=CC1 | CCC1=CC1.O=C=O | -20
O=C(O)C/C=C/C[SiH3] | C=CCC[SiH3].O=C=O | -10
CC(CC(=O)O)/N=C/N | CC(C)/N=C/N.O=C=O | -14